Isomers, calculated energies in kcal/mol (gas phase, electronic energies; best shapes found; ±0.7 kcal/mol)

| isomer | energy |
|---|---|
| N=C1C(=O)C=C2OCCC12 | 0.0 |
| N#CC(=O)/C=C1\CCCO1 | 2.4 |
| N#C/C(O)=C/C1=CCCO1 | 9.5 |
| N#C/C(O)=C/[C@@]12CC[C@@H]1O2 | 45.0 |